Addition, calculated barrier and reaction energy (gas phase, electronic energies; relative to separate molecules; closed-shell steps only)

(barrier, reaction energy; kJ/mol)
- BrC1CC=CC1.CC1CC=N1 → C[C@@H]1C=CN1[C@@H]1CC[C@@H](Br)C1: 167 ± 3, -52 ± 3
- C#CCNCN.CC(N)=O → C=C(N)OC(=C)CNCN: 193 ± 3, -18 ± 3
- CPC(C)(C)C.O=C(Cl)CC12N=S1O2 → CC(C)(C)PCC(O)(Cl)CC12N=S1O2: 324 ± 4, -48 ± 4
- C=C(O)C=C=O.NC(F)(Cl)CF → C/C(O)=C\C(=O)NC(F)(Cl)CF: 101 ± 4, -143 ± 4
- C=C1CC1(C)Cl.CC1=C(Br)[SiH2]1 → C=C1[SiH2][C@@]1(Br)C[C@@H]1C[C@@]1(C)Cl: 149 ± 3, -112 ± 3
- C=C(O)C(C)=N.CC/C=C/Cl → C=C(OC(Cl)CCC)C(C)=N: 259 ± 3, -55 ± 3
- C=COC1NS1.S=C1CC=NP1 → c1cc(SCCOC2NS2)[pH]n1: 104 ± 4, -121 ± 4
- N=C(CO)N=O.OCN=C=C=S → N=C(CO)NOC(=C=S)/N=C/O: 63 ± 9, -212 ± 9
- C=c1ooc(=S)c1=C.CBC(C)C#N → CB(Cc1c(C)ooc1=S)C(C)C#N: 72 ± 4, -217 ± 4
- O=C1CPCN1.PC1=CCO1 → PC1(OC2=NCPC2)CCO1: 125 ± 3, -44 ± 3
- CC(=C=O)CO.CC(=O)COP → C=C(COP)OC(C)(C=O)CO: 257 ± 4, -4 ± 4
- C=C1CN=C1C.CCO/C=C/N → C=C1CNC1(C)N/C=C/OCC: 172 ± 9, -52 ± 4
- C#CCNCN.CC(N)=O → CC(N)(O)C=C=CNCN: 184 ± 3, -16 ± 3
- C/N=C(/O)Cl.C=C1OC1=C → C=C1OC1CN(C)C(=O)Cl: 135 ± 3, -181 ± 3
- C=C1CC1(C)Cl.CC1=C(Br)[SiH2]1 → C[C@@]1(Cl)C=C1C[C@]1(C)[SiH2][C@H]1Br: 178 ± 3, -63 ± 3
- C=C(O)/N=C\P.CNOC=O → CNOC(=O)C(P)/N=C(\C)O: 154 ± 3, -157 ± 3
- C1=C[SiH2]1.C=NNSC → CS/N=N\CC1C[SiH2]1: 159 ± 2, -134 ± 2
- C#CNOC=O.C/C(C#N)=N/O → C/C(=N/O)C(=N)C=C=NOC=O: 99 ± 4, -105 ± 4
- CC(C=O)CBr.CC1C=C(Cl)C1 → C[C@@H](CBr)CO[C@H]1C(Cl)=C[C@@H]1C: 199 ± 4, -30 ± 4
- C=C(NO)SN.O=NCC(S)S → NS[C@@H](CS[C@H](S)CN=O)NO: 246 ± 4, -82 ± 4
- CC(=N)CC=O.ClC1N=CCO1 → C[C@@H](CC=O)N[C@H]1COC(Cl)=N1: 169 ± 4, -73 ± 4
- C=CCCF.N=COCC=O → N=COCCOC/C=C/CF: 183 ± 3, -20 ± 3
- C=C1CPSS1.C=CCN(O)S → CC1(C/C=C\N(O)S)CPSS1: 171 ± 4, -105 ± 4
- C=NC(=S)Cl.NNBCBr → NNBC(Br)C/N=C(\S)Cl: 159 ± 3, -94 ± 3
- CC(N)(F)[SiH3].NNc1ncc(Br)o1 → C[C@@](N)(F)[SiH2][C@@]1(NN)N=C[C@H](Br)O1: 168 ± 4, -60 ± 4